Loss of methane, calculated reaction energy and barrier (gas phase, no zero-point energy; products apart; closed-shell steps only)

(reaction energy, barrier; kJ/mol)
CO[C@H](CF)[C@@H](C)C=O → C.C[C@@H](C=O)[C@H](F)C=O: 2 ± 3, 395 ± 3
CC1(O)CCC=C1S → C.O=C1CCC=C1S: 14 ± 2, 353 ± 2
CC(C)[C@H](F)O[C@@H](C)O → C.CC(C)C(F)OC=O: 13 ± 3, 375 ± 3
C=C/C=N/C(C)(C)C(C)O → C.C=C/C=N/C(C)(C)C=O: 58 ± 3, 403 ± 3
COC(C)(N)CCF → C.COC(=N)CCF: 26 ± 2, 387 ± 2
CC[C@H](C[C@@H](C)N)OC → C.CCC(CC=N)OC: 68 ± 3, 362 ± 9
CC[C@H](Cl)[C@H](C)/C=C\O → C.CCC(Cl)/C=C/C=O: 48 ± 3, 286 ± 3
COC(C)(C)C(C)(C)O → C.C=[O+][C-](C)C(C)(C)O: 277 ± 2, 402 ± 2
CC[C@H](C(C)C)[C@@](C)(F)P → C.CCC(C(F)=P)C(C)C: 65 ± 3, 374 ± 9
CS/N=C(\C)C(C)=N → C.C=C(N=S)C(C)=N: 186 ± 9, 332 ± 2
COC1OCC(C)(C)O1 → C.CC1(C)COC(=O)O1: -85 ± 2, 406 ± 2
CS/N=C(\C)C(C)=N → C.CS/N=C(\C)C#N: 46 ± 2, 458 ± 2